[3,3] sigmatropic shift, calculated (gas phase, electronic energies; closed-shell steps only; ±0.6 kcal/mol)

(barrier; kcal/mol)
C=N[C@@H](CCC)[C@@H](F)/N=C\C>>CCC/C=N/CC(C)/N=C\F  30
C#C[C@@H](OC=N)[C@@H](N)CC>>CCC(N)C=C=CNC=O  37
C=C=NC(C)C=O>>C/C=C/OCC#N  33
C[C@@]1(ON=C=O)C2=C[C@@H]21>>CC1=C2[C@@H]1[C@H]2C(=O)N=O  23
C=CCS/C(CC)=N/O>>C=CCN(O)C(=S)CC  62
C=C=NC(=N)C(=C)C>>CC(=C=N)CCC#N  33